Calculated barriers (gas phase, electronic energies; relative to the pair in contact; closed-shell steps only; machine-learned potential, ±0.6 kcal/mol)

reactant: C/C=C/C#N.[Cl-]
product: C/C=C\Cl.[C-]#N
barrier: 75 kcal/mol

reactant: C=C(C)C1CC1.[Cl-]
product: C=C(C)[CH-]CCCl
barrier: 35 kcal/mol

reactant: C=C(C)C(C)=O.[Cl-]
product: C=C=C(C)[O-].CCl
barrier: 103 kcal/mol

reactant: C=C(C)C(F)(F)F.[Cl-]
product: C=C(C)C(F)(F)Cl.[F-]
barrier: 75 kcal/mol

reactant: C=C(C)C(F)(F)F.[Cl-]
product: C=C(C)Cl.F[C-](F)F
barrier: 86 kcal/mol

reactant: C=C(C)C(F)(F)F.[Cl-]
product: C=[C-]C(F)(F)F.CCl
barrier: 101 kcal/mol

reactant: C=C(C)S(C)(=O)=O.[Cl-]
product: C=C(C)S(=O)[O-].CCl
barrier: 39 kcal/mol

reactant: C=C(C)S(C)(=O)=O.[Cl-]
product: C#CC.CS(=O)[O-].Cl
barrier: 61 kcal/mol

reactant: C=C(C)S(C)(=O)=O.[Cl-]
product: C=C=C.CS(=O)[O-].Cl
barrier: 61 kcal/mol

reactant: C=C(C)S(C)(=O)=O.[Cl-]
product: C=C=S(C)(=O)[O-].CCl
barrier: 104 kcal/mol

reactant: C=C(C)CC#N.[Cl-]
product: C=C(C)CCl.[C-]#N
barrier: 49 kcal/mol